Calculated reaction path (gas phase, electronic energies; from a machine-learned potential, ±0.7 kcal/mol)

C/C=C/CCl.C=[N+]([O-])[O-] → C=CC(C)C[N+](=O)[O-].[Cl-]

18
reactant, positions in Å
C 0.458 0.477 -0.534
C 0.984 1.573 0.019
C 1.651 1.530 1.344
Cl 0.917 2.723 2.504
C -0.184 0.436 -1.879
H 0.503 -0.473 -0.003
H 0.962 2.531 -0.493
H 1.544 0.552 1.802
H 2.699 1.814 1.307
H -1.162 -0.039 -1.806
H -0.272 1.432 -2.316
H 0.398 -0.199 -2.548
C -1.959 -1.796 0.958
N -1.092 -2.279 0.079
O -1.445 -2.504 -1.132
O 0.129 -2.493 0.430
H -2.967 -1.637 0.622
H -1.607 -1.628 1.959

18
transition state, 12.4 kcal/mol above the reactant
C 0.434 0.024 -0.434
C 0.906 1.221 0.072
C 1.566 1.300 1.340
Cl 0.350 1.702 2.864
C -0.041 -0.054 -1.857
H 0.847 -0.896 -0.026
H 0.610 2.147 -0.408
H 1.987 0.364 1.688
H 2.244 2.132 1.473
H -0.765 -0.855 -2.001
H -0.495 0.893 -2.153
H 0.808 -0.239 -2.519
C -1.386 -0.577 0.566
N -1.463 -1.871 0.149
O -2.187 -2.169 -0.846
O -0.698 -2.727 0.674
H -2.155 0.067 0.170
H -1.006 -0.437 1.563

18
product, -37.7 kcal/mol relative to the reactant
C 0.306 -0.211 -0.229
C 1.051 1.098 -0.139
C 1.703 1.525 0.942
Cl 0.068 -0.188 3.506
C 0.281 -0.695 -1.676
H 0.797 -0.946 0.408
H 1.010 1.725 -1.027
H 1.701 0.947 1.860
H 2.195 2.490 0.935
H -0.212 -1.661 -1.770
H -0.243 0.024 -2.311
H 1.299 -0.793 -2.054
C -1.086 0.017 0.348
N -2.001 -1.139 0.114
O -3.169 -0.889 -0.178
O -1.554 -2.268 0.234
H -1.591 0.871 -0.092
H -1.001 0.113 1.441

Changing bonds at start, saddle and product (Å; atoms numbered as listed): C3–Cl4 1.82, 1.99, 3.49; C1–C13 3.64, 2.16, 1.52